Easiest reactions found, calculated (gas phase, electronic energies; relative to separate molecules; products apart, ions in contact; closed-shell steps only)

**C=CCCC(=S)c1ccc(Cl)cc1**
  ClC1=C[C@H]2C(=C3CC[C@@H]2CS3)C=C1   ΔE 1.72 ± 0.04 eV, Ea = 2.28 ± 0.04 eV
  ClC1=C[C@H]2C[C@@H]3CCC(=C2C=C1)S3   ΔE 1.50 ± 0.04 eV, Ea = 2.41 ± 0.04 eV
**CC(C)(C)CC=S**
  C=C(C)C.C=CS   ΔE 1.09 ± 0.02 eV, Ea = 2.10 ± 0.02 eV
  CC(C)(C)/C=C/S   ΔE 0.03 ± 0.02 eV, Ea = 2.57 ± 0.02 eV  ([1,3] hydrogen shift)
  CC(C)(C)C1CS1   ΔE -0.12 ± 0.02 eV, Ea = 2.99 ± 0.09 eV
  CC1(C)CC(S)C1   ΔE 0.16 ± 0.02 eV, Ea = 3.07 ± 0.02 eV
  C=C(C)C.CC=S   ΔE 0.98 ± 0.02 eV, Ea = 3.30 ± 0.02 eV
**O=S([O-])Cc1ccc(C(F)(F)F)cc1**
  [O-]/S(O)=C/c1ccc(C(F)(F)F)cc1   ΔE 0.98 ± 0.04 eV, Ea = 1.74 ± 0.04 eV  ([1,3] hydrogen shift)
  C=S=O.[O-]c1ccc(C(F)(F)F)cc1   ΔE 1.22 ± 0.04 eV, Ea = 2.67 ± 0.04 eV
**CC(=O)CC(=S)S(C)=O**
  C/C(O)=C/C(=S)S(C)=O   ΔE -0.23 ± 0.03 eV, Ea = 1.24 ± 0.03 eV
  C[S+]1OC2(C)C[C-]1SO2   ΔE 1.68 ± 0.03 eV, Ea = 1.81 ± 0.03 eV
  C=S1=[O+]C(C)(O)CC=1[S-]   ΔE 1.02 ± 0.03 eV, Ea = 1.93 ± 0.03 eV
  C=C(O)CC(=S)S(C)=O   ΔE 0.39 ± 0.03 eV, Ea = 2.07 ± 0.03 eV
  C=S(=[OH+])=C([S-])CC(C)=O   ΔE 1.46 ± 0.03 eV, Ea = 2.33 ± 0.03 eV  ([1,3] hydrogen shift)
**O=S([O-])COC(F)(F)F**
  O=S1CO1.[O-]C(F)(F)F   ΔE 0.46 ± 0.03 eV, Ea = 1.06 ± 0.03 eV
  C=S(=O)=O.[O-]C(F)(F)F   ΔE 0.51 ± 0.03 eV, Ea = 1.07 ± 0.03 eV  (dissociation)
  [O-]/S(O)=C\OC(F)(F)F   ΔE 1.55 ± 0.03 eV, Ea = 1.85 ± 0.03 eV  ([1,3] hydrogen shift)
  [O-]/S(O)=C/OC(F)(F)F   ΔE 1.48 ± 0.03 eV, Ea = 1.93 ± 0.03 eV  ([1,3] hydrogen shift)
  O=S1COC(F)(F)O1.[F-]   ΔE 0.80 ± 0.03 eV, Ea = 2.39 ± 0.03 eV  (loss of fluoride)
**C=C(C=N)CC(NO)OC**
  C=C(C=N)C/C=N\O.CO   ΔE 0.59 ± 0.03 eV, Ea = 2.41 ± 0.03 eV  (loss of methanol)
  CO[C@H](/C=C1/C[C@@H]1N)NO   ΔE 1.22 ± 0.03 eV, Ea = 2.54 ± 0.03 eV
  C=C(C=N)C/C=N/O.CO   ΔE 0.43 ± 0.03 eV, Ea = 2.56 ± 0.03 eV  (loss of methanol)
  C=C(C=N)CC(=N)OC.O   ΔE -1.59 ± 0.03 eV, Ea = 2.89 ± 0.03 eV  (loss of water)
  CO[C@H]1C[C@H](C=N)CON1   ΔE -0.14 ± 0.03 eV, Ea = 3.27 ± 0.03 eV
  C=CCC(NOC=N)OC   ΔE 0.19 ± 0.03 eV, Ea = 4.52 ± 0.03 eV
**CO/C=C/NC(=S)Cl**
  CO/C=C/N=C=S.Cl   ΔE 0.38 ± 0.02 eV, Ea = 1.51 ± 0.02 eV  (loss of hydrogen chloride)
  COC1[CH-][NH+]=C(Cl)S1   ΔE 1.31 ± 0.02 eV, Ea = 1.62 ± 0.03 eV  (ring closure (ring of 5))
  CO[C@H]1C=N[C@@H](Cl)S1   ΔE -0.09 ± 0.02 eV, Ea = 3.15 ± 0.02 eV
  COC/C=N/C(=S)Cl   ΔE 0.48 ± 0.02 eV, Ea = 3.29 ± 0.02 eV  ([1,3] hydrogen shift)
**CS(=O)[O-]**
  C=S([O-])O   ΔE 1.54 ± 0.01 eV, Ea = 1.97 ± 0.01 eV  ([1,3] hydrogen shift)
  C=[SH](=O)[O-]   ΔE 1.43 ± 0.01 eV, Ea = 3.22 ± 0.02 eV  ([1,2] hydrogen shift)
**C=CCC=C=NCN**
  C=CCCC#N.C=N   ΔE -0.27 ± 0.02 eV, Ea = 1.22 ± 0.02 eV
  C=CCC(C#N)CN   ΔE -1.26 ± 0.02 eV, Ea = 1.85 ± 0.03 eV  ([1,3] shift of a group)
**CC(=O)NC(=S)Cc1ccc(F)cc1**
  C/C(O)=N\C(=S)Cc1ccc(F)cc1   ΔE 0.49 ± 0.04 eV, Ea = 1.87 ± 0.04 eV  ([1,3] hydrogen shift)
  C=C1C=CC(F)=CC1.CC(=O)N=C=S   ΔE 2.20 ± 0.04 eV, Ea = 3.12 ± 0.04 eV
  CC1=NC(=S)C[C@H]2C=CC(F)=C[C@@H]2O1   ΔE 1.88 ± 0.04 eV, Ea = 3.36 ± 0.04 eV
  C.O=C=NC(=S)Cc1ccc(F)cc1   ΔE 0.85 ± 0.04 eV, Ea = 3.83 ± 0.04 eV  (loss of methane)
  CC(=O)N=C=S.Cc1ccc(F)cc1   ΔE 0.82 ± 0.04 eV, Ea = 3.98 ± 0.04 eV
**CO/C(S)=C(/C)S**
  CC(S)=C=S.CO   ΔE 0.99 ± 0.02 eV, Ea = 1.64 ± 0.02 eV  (loss of methanol)
  COC(=S)C(C)S   ΔE -0.63 ± 0.02 eV, Ea = 2.10 ± 0.02 eV  ([1,3] hydrogen shift)
  C[SH+]/C(C)=C(\[O-])S   ΔE 0.57 ± 0.02 eV, Ea = 2.11 ± 0.09 eV  ([1,4] shift of a group)
  COC(=S)C(C)=S.[H][H]   ΔE 0.88 ± 0.02 eV, Ea = 2.43 ± 0.02 eV  (loss of hydrogen)
  COC(S)C(C)=S   ΔE 0.00 ± 0.02 eV, Ea = 3.24 ± 0.02 eV
**C/C(N)=C(\N)Cl.CSN=C(F)F**
  CSNC(F)(F)C(C)(N)C(=N)Cl   ΔE -1.05 ± 0.04 eV, Ea = 1.19 ± 0.04 eV  (addition)